Isomers, calculated energies in kcal/mol (gas phase, no zero-point energy; best shapes found; machine-learned potential)

OC1=C(F)NNCC1C[SiH3] < O/C(=C\C[SiH3])C1(F)CNN1 < O[C@@]1(CC[SiH3])N2C[C@@]1(F)N2
0.0, 11.0 ± 0.7, 36.5 ± 0.7

C#CCC(O)(O)c1ccccc1 < C#CCC1(C(=O)O)C=CC=CC1 < OC1(O)CC2=C[C@@H]3C=C[C@H]2C1=C3
0.0, 11.1 ± 0.5, 51.9 ± 0.5

N=NC1(O)COCS1 < N=NC(=O)COCS < N[N-]C1(O)COC=[S+]1
0.0, 10.2 ± 0.6, 47.8 ± 2.1

C=NCO/C=C(/C)O < CC(=O)C1OCN1C < C=C(O)C1OCN1C < C=C([O-])C(O)[N+](=C)C
0.0, 0.4 ± 0.6, 8.1 ± 0.6, 18.3 ± 0.6

N/C(=C\[SiH3])C(=O)NC=S < NC(=C\[SiH3])/C(O)=N\C=S < [NH2+]=C(C[SiH3])C(=O)/N=C\[S-] < N=C1[C@@H]([SiH3])[C@]1(O)NC=S
0.0, 20.0 ± 0.6, 20.6 ± 0.6, 43.5 ± 0.7

CC(=O)CCCBr < CC1(Br)CCCO1 < C[C@@H]1OCC[C@@H]1Br < BrCC1CCCO1 < C=CCC(C)(O)Br < C=C(Br)CCCO
0.0, 1.2 ± 0.5, 8.0 ± 0.5, 8.9 ± 0.5, 10.9 ± 0.5, 20.1 ± 0.5

C/C=C(\SCC=O)C(F)F < C/C=C(/SCC=O)C(F)F < CC1OCCSC1=C(F)F < C=CC(SCCO)=C(F)F < C=CSC(=C(F)F)C(C)O
0.0, 2.1 ± 0.7, 3.7 ± 0.7, 13.6 ± 0.7, 14.1 ± 0.7

CC1=CC(O)(O)CCC(=O)O1 < CC#CC(O)(O)CCC(=O)O < CC#CC1(O)CCC(O)(O)O1 < CC#CC(O)(O)CC=C(O)O
0.0, 17.1 ± 0.5, 25.8 ± 0.5, 42.7 ± 0.5

C=CN/C(O)=C1/CCCCO1 < C/C=[NH+]\C([O-])=C1\CCCCO1 < OC1=[NH+][CH-]CC12CCCCO2 < C=C[NH2+]/C([O-])=C1/CCCCO1
0.0, 14.8 ± 0.8, 21.6 ± 0.8, 23.1 ± 0.8

NCC1=[SiH]CCC1 < C=C(CN)[SiH]1CC1 < CC[SiH]1C=C1CN < NC1([SiH]2CC2)CC1 < C=C/[SiH]=C(\C)CN < C=C1[C@@H](N)[Si@@H]1CC
0.0, 2.1 ± 0.5, 4.4 ± 0.5, 8.2 ± 0.5, 11.9 ± 0.5, 12.9 ± 0.5